Calculated barriers for different R in [R]c1ccc(B(O)O)[nH]1 ([1,5] hydrogen shift) (electronic energies, gas phase; closed-shell steps only; lowest routes found; from a machine-learned potential, ±3 kJ/mol)

R = cyclopropyl: OB(O)c1ccc(C2CC2)[nH]1 → OB(O)C1=NC(C2CC2)C=C1

| R | barrier (kJ/mol) | reaction energy (kJ/mol) |
|---|---|---|
| H | 229 | 74 |
| formyl | 250 | 108 |
| methyl | 237 | 79 |
| propynyl | 252 | 103 |
| cyclopropyl | 239 | 82 |